Loss of bromomethane, calculated (gas phase, no zero-point energy; products apart; closed-shell steps only; ±0.6 kcal/mol)

(barrier, reaction energy; kcal/mol)
O=C(CBr)CCCO → CBr.O=C1CCCO1: 68.6, -3.9
O=C(CBr)COC(F)(F)F → CBr.O=C=COC(F)(F)F: 90.4, 39.2
CCC(S)(CBr)NN → CBr.CCC(=S)NN: 73.2, 2.7
CC(C)(C)CC(=O)CBr → CBr.CC(C)(C)C=C=O: 86.5, 26.0
CCCC(=O)CBr → CBr.CCC=C=O: 87.4, 27.5
O=C(O)CCC(=O)CBr → CBr.O=C1CCC(=O)O1: 80.8, 5.9